Computed reactions and their energies (gas phase, no zero-point energy; reactants and products apart; ±0.5 kcal/mol)

CB1CC(C)C1.CSCBr
  CSCCC(C)CB(C)Br   ΔE -54 kcal/mol

O[C@@H]1O[C@@H]2C[C@]12O
  O=CC/C(O)=C/O   ΔE -33 kcal/mol
  O=C[C@@]1(O)C[C@H]1O   ΔE -20 kcal/mol
  O=CO.OC1=CC1   ΔE 10 kcal/mol
  C[C@H]1O[C@@H](O)C1=O   ΔE -27 kcal/mol
  O=C1CC1OCO   ΔE 2 kcal/mol